Isomers, calculated energies in kJ/mol (electronic energies, gas phase; best shapes found; ±2 kJ/mol)

isomer,energy
CCCN(O)C(C)=O,0
CCN(CO)C1CO1,59
CCC/[N+]([O-])=C/CO,96
CCCN(O)C1CO1,172

---

isomer,energy
C=C=C=C(C=C)SC,0
C=C=C(C#CC)SC,29
C#CC(=C=CC)SC,41
C=C=C1C(C)=C1SC,109

---

isomer,energy
CC(C)OCC(=O)SN,0
C[C@@H]1C[C@@](O)(SN)CO1,6
C=CCC(O)(CO)SN,49
C/C=C\C(O)(CO)SN,66

---

isomer,energy
CNC(CC=O)C(=O)O,0
CN/C(=C/CO)C(=O)O,23
CN[C@@H](C(=O)O)[C@@H]1CO1,93
CNC(=C(O)O)C1CO1,176

---

isomer,energy
CCC1(NNCS)CCPS1,0
CC/C(CCPS)=N\NCS,14
CCC1(S)CCPN(CS)N1,29
CCC(S)(CC=P)NNCS,139

---

isomer,energy
C=CC(=C=O)CN=C,0
C=NCC1=CCC1=O,1
C=CC12CN1CC2=O,41
C=CC#COCN=C,154